Calculated reactions (gas phase, no zero-point energy; closed-shell steps only; ±0.05 eV)

C[BH-](C)/[NH+]=C(/C)c1cc[c:1]([N+:2](=O)[O-:3])cc1>>C[BH-](C)/[NH+]=C(/C)c1cc[c:1]([O:3][N:2]=O)cc1
broken C1–N2; formed C1–O3
barrier 2.80 eV